Computed barriers and reaction energies (electronic energies, gas phase; relative to separate molecules; ±4 kJ/mol)

reactant: C(c1occ[cH:2]1)=[NH:1].c1n[cH:4][cH:3][nH]1
product: C1=C[C@H:2]2C(=C[NH:1][C@@H:3]3NC=N[C@H:4]23)O1
bonds: formed N1–C3, C2–C4
barrier: 180 kJ/mol
reaction energy: +21 kJ/mol

reactant: C(c1occ[cH:2]1)=[NH:1].c1n[cH:4][cH:3][nH]1
product: C1=C[C@H:2]2C(=C[NH:1][C@H:4]3N=CN[C@@H:3]23)O1
bonds: formed N1–C4, C2–C3
barrier: 186 kJ/mol
reaction energy: +8 kJ/mol

reactant: N=Cc1c[cH:1][cH:2]o1.c1n[cH:3]c[nH:4]1
product: N=CC1=C[C@@H:1]([C@H:3]2C=[N:4]C=N2)[CH2:2]O1
bonds: broken N4–H5; formed C1–C3, C2–H5
barrier: 212 kJ/mol
reaction energy: +38 kJ/mol

reactant: N=Cc1c[cH:1][cH:2]o1.c1n[cH:3]c[nH:4]1
product: N=CC1=C[C@H:1]([C@H:3]2C=[N:4]C=N2)[CH2:2]O1
bonds: broken N4–H5; formed C1–C3, C2–H5
barrier: 212 kJ/mol
reaction energy: +40 kJ/mol

reactant: N=C[c:1]1cc[cH:2]o1.c1c[nH:3]cn1
product: N=C[C:1]1([n:3]2ccnc2)C=C[CH2:2]O1
bonds: broken N3–H4; formed C1–N3, C2–H4
barrier: 242 kJ/mol
reaction energy: +8 kJ/mol